Calculated reactions, lowest barriers found (gas phase, electronic energies; products apart)

{"reactant": "C=C1ONCCCC1NCN", "reactions_kj_mol": [{"product": "CC(=O)C(CCC=N)NCN", "barrier": 130, "reaction_energy": -171, "error": 3}, {"product": "C=NC1CCCNOC1=C.N", "barrier": 266, "reaction_energy": 66, "error": 3, "type": "loss of ammonia"}, {"product": "C#CC(CCCNO)NCN", "barrier": 371, "reaction_energy": 121, "error": 3}]}
{"reactant": "CSN(C)S", "reactions_kj_mol": [{"product": "C[SH+]N(C)[S-]", "barrier": 165, "reaction_energy": 150, "error": 2, "type": "[1,3] hydrogen shift"}]}